Computed reactions and their energies (gas phase, no zero-point energy; products apart; machine-learned potential, ±0.6 kcal/mol)

Reactions of C=COCC(=S)CC
  C=C(CC)SCC=O   ΔE = -13 kcal/mol
  C/C=C1\COC(C)S1   ΔE = -17 kcal/mol
  C=C(S)CC.C=C=O   ΔE = 8 kcal/mol
  C=CO/C=C(/S)CC   ΔE = 2 kcal/mol